Calculated reaction path (gas phase, electronic energies; ±0.6 kcal/mol)

CC(P)S/C(O)=C\Br → CC=P.OC(=S)CBr

16
reactant, positions in Å
C 1.266 -1.396 -1.391
C -0.117 -0.779 -1.192
P -1.009 -1.674 0.156
S 0.033 1.059 -1.118
C -0.503 1.508 0.486
O -1.818 1.888 0.524
C 0.271 1.558 1.576
Br 2.071 1.050 1.626
H 1.876 -1.260 -0.498
H 1.175 -2.462 -1.598
H 1.782 -0.923 -2.225
H -0.718 -0.946 -2.088
H -0.253 -1.175 1.241
H -2.074 -0.766 0.339
H -2.020 2.230 1.401
H -0.111 1.883 2.533

16
transition state, 27.9 kcal/mol above the reactant
C 1.270 -1.404 -1.528
C -0.095 -0.952 -1.045
P -0.671 -1.710 0.453
S 0.081 1.151 -1.104
C -0.451 1.649 0.394
O -1.602 2.367 0.458
C 0.005 0.991 1.568
Br 1.886 0.719 1.771
H 2.004 -1.328 -0.728
H 1.219 -2.441 -1.856
H 1.613 -0.797 -2.364
H -0.857 -0.941 -1.819
H -0.373 -0.197 1.369
H -2.023 -1.298 0.325
H -1.729 2.677 1.362
H -0.427 1.306 2.513

16
product, 4.3 kcal/mol relative to the reactant
C 1.171 -1.723 -1.180
C -0.287 -1.544 -0.906
P -1.001 -1.945 0.556
S 0.331 2.088 -1.344
C -0.390 1.820 0.072
O -1.728 1.916 0.195
C 0.265 1.489 1.392
Br 2.126 1.046 1.305
H 1.701 -2.112 -0.312
H 1.317 -2.407 -2.016
H 1.618 -0.767 -1.458
H -0.879 -1.139 -1.719
H -0.234 0.628 1.835
H -2.325 -1.573 0.208
H -2.002 1.672 1.087
H 0.171 2.347 2.057

Changing bonds at start, saddle and product (Å; atoms numbered as listed): C2–S4 1.84, 2.11, 3.71; P3–H13 1.41, 1.79, 2.97; C7–H13 2.80, 1.26, 1.09